Addition, calculated (gas phase, no zero-point energy; relative to separate molecules; closed-shell steps only; machine-learned potential)

(barrier; kcal/mol)
FC1=NC(F)C1.SC1=NS1 | F[C@H]1C[C@@](F)(N2SC2=S)N1 | 5.9 ± 0.7
C=C(S)CC=N.NCC(O)N=O | N=CCC(=[SH+])CN([O-])C(O)CN | 17.1 ± 0.9
CP1CC=C1N.FC=C=CBr | CP1CC(/C(=C/F)CBr)C1=N | 18.6 ± 0.8
CC1=NCC=N1.F[C@]1(Cl)C[C@@H]1S | CC1=NC[C@H](S[C@H]2C[C@]2(F)Cl)N1 | 25.8 ± 0.8
C=C(O)Br.COCC(C)=S | CO/C=C(\C)SCC(O)Br | 27.0 ± 0.7
BrOC1=C2CC21.CN1CC1CO | CN1C[C@H]1CO[C@]1(OBr)[C@H]2C[C@H]21 | 28.8 ± 0.8
C=C(O)Br.COCC(C)=S | C=C(COC)SCC(O)Br | 30.7 ± 0.7
C=C(Cl)C(C)Cl.O=C/C=C/CF | C/C(Cl)=C(/Cl)CC(O)/C=C/CF | 32.2 ± 0.8
C=CC#CC.S=C1CC2SN12 | CC#CCCSC1=CC2SN12 | 34.8 ± 0.8
C=CC.NC1=CC(Br)C1 | CC(C)[C@H]1C(=N)C[C@H]1Br | 37.5 ± 0.7
C=C1NC1C=N.N=C(N)S | C[C@]1(NC(=N)S)N[C@H]1C=N | 37.6 ± 0.7
CCc1ncnn1OC.O=NC1=NOC1 | COn1ncnc1CCO/N=C1/CON1 | 47.2 ± 1.1
CCCCCS.O=NCC#CO | CCCCCS/C(O)=C\CN=O | 50.7 ± 2.2
C=CNCS.CC1CP(C)N1 | CC1CP(C)N1CCNCS | 58.4 ± 0.8
CCC(N)(F)P1OS1.ClC1=CCSC1 | CC[C@](F)(N[C@H]1CSC[C@@H]1Cl)P1OS1 | 63.6 ± 1.0